Calculated start, saddle point and product (gas phase, electronic energies; ±3 kJ/mol)

O=S(=O)([O-])OCCO → C=CO.O=S(=O)([O-])O

Start (Å)
C 0.344 -1.033 0.148
O 0.604 -0.154 1.237
S 0.600 1.454 0.928
O -0.777 1.856 1.062
O 1.090 1.549 -0.443
O 1.495 1.959 1.930
C -0.955 -0.791 -0.613
O -0.804 0.029 -1.752
H 1.175 -0.999 -0.560
H 0.312 -2.019 0.615
H -1.692 -0.374 0.082
H -1.323 -1.753 -0.976
H -0.235 0.768 -1.475

Saddle point (Å), 213 kJ/mol above the start
C 0.146 -1.348 -0.241
O 1.567 -0.287 0.410
S 1.159 1.173 0.495
O 0.733 1.622 -0.823
O 2.199 1.945 1.105
O -0.076 1.136 1.396
C -1.100 -0.732 -0.060
O -1.622 0.012 -1.147
H 0.601 -1.348 -1.221
H 0.421 -2.157 0.420
H -0.696 0.218 0.869
H -1.863 -1.282 0.479
H -1.011 0.758 -1.242

Product (Å), -8 kJ/mol from the start
C -0.468 -1.668 -0.106
O 2.430 0.206 0.285
S 1.552 1.349 0.321
O 0.702 1.435 -0.868
O 2.142 2.594 0.707
O 0.515 1.053 1.535
C -1.562 -0.988 -0.477
O -1.626 0.226 -1.035
H 0.537 -1.294 -0.261
H -0.599 -2.641 0.341
H 0.118 0.190 1.353
H -2.548 -1.415 -0.334
H -0.733 0.661 -1.021

Bond lengths, start to saddle to product (Å; atoms in order): C1–O2 1.42, 1.89, 3.47; C7–H11 1.09, 1.39, 2.75; O6–H11 4.36, 1.23, 0.97


N#CCCc1ccncc1 → C=C=NC1C=NC=CC1=C ([3,3] sigmatropic shift)

Start (Å)
C -0.866 0.379 -1.185
C -0.405 -0.843 -1.994
C 1.041 -0.837 -2.219
N 2.183 -0.799 -2.393
C -0.295 0.391 0.204
C 0.945 0.958 0.479
C 1.440 0.904 1.777
N 0.792 0.338 2.799
C -0.398 -0.204 2.527
C -0.975 -0.205 1.263
H -1.953 0.352 -1.136
H -0.579 1.286 -1.717
H -0.669 -1.763 -1.472
H -0.899 -0.859 -2.964
H 1.524 1.429 -0.301
H 2.402 1.338 2.011
H -0.917 -0.656 3.362
H -1.947 -0.658 1.115

Saddle point (Å), 299 kJ/mol above the start
C -1.277 0.814 -0.828
C -0.283 -1.027 -2.375
C 0.835 -0.811 -1.670
N 1.674 -0.454 -0.889
C -0.474 0.555 0.247
C 0.942 0.833 0.184
C 1.686 0.651 1.428
N 1.235 0.025 2.462
C -0.067 -0.459 2.405
C -0.913 -0.220 1.378
H -2.315 0.509 -0.829
H -0.953 1.478 -1.615
H -0.901 -1.877 -2.128
H -0.408 -0.552 -3.337
H 1.256 1.665 -0.434
H 2.702 1.024 1.474
H -0.381 -1.023 3.271
H -1.934 -0.579 1.411

Product (Å), 259 kJ/mol from the start
C -1.384 1.447 -0.654
C 0.110 -1.786 -2.235
C 0.784 -0.896 -1.548
N 1.489 -0.089 -0.959
C -0.564 0.791 0.180
C 0.929 0.868 0.029
C 1.647 0.553 1.323
N 1.142 -0.090 2.303
C -0.203 -0.499 2.199
C -1.042 -0.084 1.233
H -2.457 1.333 -0.584
H -0.996 2.107 -1.419
H -0.047 -2.773 -1.833
H -0.284 -1.529 -3.205
H 1.233 1.855 -0.319
H 2.685 0.860 1.396
H -0.535 -1.146 2.997
H -2.084 -0.374 1.249

Changing bonds at start, saddle and product (Å; atoms numbered as listed): C1–C2 1.54, 2.60, 3.90; N4–C6 3.59, 1.83, 1.49


CCNC1=CC(C(N)=S)C1 → C=C(/C=C/C(N)=S)NCC (ring opening)

Start (Å)
C -1.646 -1.875 -1.476
C -1.822 -1.841 0.035
N -0.591 -1.601 0.764
C -0.049 -0.351 0.770
C -0.469 0.893 0.443
C 0.791 1.553 0.973
C 1.704 2.259 0.003
N 1.526 1.909 -1.277
S 2.869 3.313 0.496
C 1.279 0.098 1.320
H -1.230 -0.935 -1.835
H -2.603 -2.037 -1.971
H -0.974 -2.681 -1.767
H -2.244 -2.780 0.389
H -2.520 -1.052 0.317
H 0.070 -2.358 0.793
H -1.384 1.298 0.038
H 0.682 2.177 1.857
H 0.791 1.267 -1.521
H 2.131 2.293 -1.980
H 1.430 -0.077 2.384
H 2.161 -0.221 0.767

Saddle point (Å), 137 kJ/mol above the start
C -2.050 -1.933 -1.113
C -1.952 -1.631 0.377
N -0.598 -1.634 0.894
C 0.235 -0.574 0.642
C -0.037 0.642 0.052
C 0.901 1.543 0.658
C 1.601 2.589 -0.106
N 1.594 2.406 -1.440
S 2.334 3.875 0.622
C 1.563 -0.474 1.167
H -1.477 -1.211 -1.694
H -3.087 -1.894 -1.445
H -1.661 -2.927 -1.330
H -2.531 -2.358 0.944
H -2.371 -0.647 0.591
H -0.150 -2.534 0.947
H -0.783 0.901 -0.688
H 0.877 1.723 1.720
H 1.225 1.558 -1.831
H 2.062 3.071 -2.028
H 1.834 -0.962 2.100
H 2.372 -0.279 0.482

Product (Å), -6 kJ/mol from the start
C -1.705 -1.931 -1.091
C -1.815 -1.317 0.299
N -0.634 -1.476 1.129
C 0.558 -0.816 0.836
C 0.451 0.469 0.125
C 1.105 1.576 0.509
C 1.026 2.863 -0.199
N 0.675 2.813 -1.501
S 1.300 4.281 0.593
C 1.762 -1.282 1.220
H -0.873 -1.501 -1.648
H -2.621 -1.762 -1.658
H -1.538 -3.006 -1.025
H -2.645 -1.773 0.839
H -2.045 -0.255 0.232
H -0.485 -2.425 1.435
H -0.213 0.515 -0.731
H 1.679 1.587 1.424
H 0.751 1.954 -2.014
H 0.655 3.678 -2.011
H 1.855 -2.222 1.747
H 2.655 -0.719 1.011

Bond lengths, start to saddle to product (Å; atoms in order): C6–C10 1.57, 2.18, 3.02